Isomers by computed energy, kJ/mol (electronic energies, gas phase; best shapes found)

isomer,energy
C=CC(=O)C(C)CCl,0
C=C/C(=C/C)OCCl,85 ± 2
CC1CC=C1OCCl,116 ± 2
C=C[C-](CC)/[O+]=C/Cl,267 ± 9